Calculated relative energies of isomers, eV (gas phase, no zero-point energy; best shapes found; ±0.02 eV)

NNc1ncc(Br)o1  0.00
N/N=c1/[nH]cc(Br)o1  0.50
BrC1C=NC2(NN2)O1  0.89

N[C@@H]1CCC=C[C@@H]1[SiH3]  0.00
CC/C=C\C([SiH3])=C/N  0.49
[SiH3][C@H]1[C@@H]2CCC[C@H]1N2  0.66
CC/C=C\C([SiH3])C=N  0.73
N=CCC/C=C\C[SiH3]  0.74
N/C=C/CC/C=C/[SiH3]  0.80
[NH3+][C@@H]1[CH-]CC=C[C@@H]1[SiH3]  3.26

N=C1C(Cl)CNN1CS  0.00
NC1=C(Cl)CNN1CS  0.36
NC1=[N+](C[S-])NCC1Cl  0.66
N=C1C(Cl)CN[NH+]1C[S-]  1.23
N=C1C(Cl)C[NH2+]N1[CH-]S  2.96

NC(=O)[C@@H]1C=CCC[C@@H]1C(F)F  0.00
N=C(O)[C@@H]1C=CCC[C@@H]1C(F)F  0.63
N[C@]1(O)[C@H]2[C@@H](C(F)F)CC=C[C@H]21  1.48
N/C(O)=C/C=C\CCC=C(F)F  2.00